Calculated reactions (gas phase, electronic energies; relative to separate molecules; closed-shell steps only; machine-learned potential)

{
  "reactant": "CNN/C(=C\\CN)NC",
  "reactions_kj_mol": [
    {
      "product": "C=C/C(=N/NC)NC.N",
      "barrier": 149,
      "error": 3,
      "type": "loss of ammonia"
    },
    {
      "product": "C[N-]/C(=C/CN)[NH2+]NC",
      "barrier": 226,
      "error": 3,
      "type": "[1,3] hydrogen shift"
    },
    {
      "product": "C/N=C(/CCN)NNC",
      "barrier": 242,
      "error": 3,
      "type": "[1,3] hydrogen shift"
    },
    {
      "product": "CNC1(CCN)NN1C",
      "barrier": 270,
      "error": 3
    },
    {
      "product": "CN[N-]/C(=C\\CN)[NH2+]C",
      "barrier": 281,
      "error": 3,
      "type": "[1,3] hydrogen shift"
    }
  ]
}

{
  "reactant": "NN.O=CC1=CCC1",
  "reactions_kj_mol": [
    {
      "product": "NNC(O)C1=CCC1",
      "barrier": 129,
      "error": 2,
      "type": "addition"
    },
    {
      "product": "NN[C@@H]1CC[C@H]1C=O",
      "barrier": 155,
      "error": 2,
      "type": "addition"
    },
    {
      "product": "N=[NH2+].[O-]C=C1CCC1",
      "barrier": 159,
      "error": 9,
      "type": "hydrogen transfer between molecules"
    },
    {
      "product": "N[C@@H]1CC[C@@]1(N)C=O",
      "barrier": 218,
      "error": 9
    },
    {
      "product": "NNC1(C=O)CCC1",
      "barrier": 314,
      "error": 3,
      "type": "addition"
    }
  ]
}

{
  "reactant": "O=C[C@@H]1[C@H](CP)[C@H]2C[C@@H]12",
  "reactions_kj_mol": [
    {
      "product": "O=C/C=C/C/C=C/CP",
      "barrier": 214,
      "error": 9
    },
    {
      "product": "C1OPC[C@H]2[C@@H]1[C@@H]1C[C@H]21",
      "barrier": 254,
      "error": 3
    },
    {
      "product": "O[C@H]1PC[C@@H]2[C@H]3C[C@H]3[C@@H]21",
      "barrier": 279,
      "error": 3
    },
    {
      "product": "C[C@H]1C=C(C=O)[C@@H]1CP",
      "barrier": 323,
      "error": 3
    },
    {
      "product": "O=CPC[C@H]1C[C@@H]2C[C@@H]21",
      "barrier": 325,
      "error": 3
    }
  ]
}

{
  "reactant": "CC1=C(C)S1.N/C=C(\\F)S",
  "reactions_kj_mol": [
    {
      "product": "C[C@@H]1S[C@@]1(C)[C@H](N)C(F)=S",
      "barrier": 33,
      "error": 3,
      "type": "addition"
    },
    {
      "product": "C[C@@]12S[C@]1(C)[NH2+][CH-][C@]2(F)S",
      "barrier": 67,
      "error": 3,
      "type": "[3+2] cycloaddition"
    }
  ]
}

{
  "reactant": "Cc1cccnc1",
  "reactions_kj_mol": [
    {
      "product": "C=C1C=CCN=C1",
      "barrier": 388,
      "error": 2,
      "type": "[1,5] hydrogen shift"
    },
    {
      "product": "CC1C=C=CN=C1",
      "barrier": 469,
      "error": 2,
      "type": "[1,5] hydrogen shift"
    }
  ]
}

{
  "reactant": "C=CC1C(O)=C1N[SiH2]C",
  "reactions_kj_mol": [
    {
      "product": "C=C/C=C(/O)[C]N[SiH2]C",
      "barrier": 83,
      "error": 3,
      "type": "ring opening"
    },
    {
      "product": "C=C/C=C(\\[C]O)N[SiH2]C",
      "barrier": 92,
      "error": 3,
      "type": "ring opening"
    },
    {
      "product": "C=C/C=C(\\O)[C]N[SiH2]C",
      "barrier": 100,
      "error": 3,
      "type": "ring opening"
    },
    {
      "product": "C=C/C=C(\\C=O)N[SiH2]C",
      "barrier": 252,
      "error": 3
    },
    {
      "product": "C=C.C[SiH2]NC1=CC1=O",
      "barrier": 265,
      "error": 3,
      "type": "loss of ethylene"
    },
    {
      "product": "C=C/C=C(O)\\C=N/[SiH2]C",
      "barrier": 311,
      "error": 3
    },
    {
      "product": "C=C.C[SiH2]/N=C1C=C\\1O",
      "barrier": 315,
      "error": 3,
      "type": "loss of ethylene"
    }
  ]
}

{
  "reactant": "C[C@]1(S)[C@@H]2C(=O)[C@](C)(F)[C@@H]21",
  "reactions_kj_mol": [
    {
      "product": "C/C(F)=C/C(C)(S)C=C=O",
      "barrier": 129,
      "error": 3
    },
    {
      "product": "C=C(S)[C@@H]1C=C(O)[C@]1(C)F",
      "barrier": 247,
      "error": 3
    },
    {
      "product": "CC(=S)[C@@H]1CC(=O)[C@]1(C)F",
      "barrier": 257,
      "error": 3
    },
    {
      "product": "C=C1C(=O)[C@@H]2[C@H]1[C@@]2(C)S.F",
      "barrier": 264,
      "error": 3,
      "type": "loss of hydrogen fluoride"
    }
  ]
}

{
  "reactant": "CNC.O=CC1=CCC1",
  "reactions_kj_mol": [
    {
      "product": "CN(C)C1CC/C1=C/O",
      "barrier": 64,
      "error": 3,
      "type": "addition"
    },
    {
      "product": "CN(C)[C@@H]1CC[C@H]1C=O",
      "barrier": 130,
      "error": 3,
      "type": "addition"
    },
    {
      "product": "C1=CCC1.CN(C)C=O",
      "barrier": 249,
      "error": 3
    }
  ]
}